Loss of carbon monoxide, calculated (electronic energies, gas phase; products apart; closed-shell steps only)

(barrier, reaction energy; kcal/mol)
O=C=C1SC2CN12>>C=CN=C=S.[C-]#[O+]  27.0 ± 2.1  -55.6 ± 0.6
BC(=O)OCC>>BOCC.[C-]#[O+]  8.3 ± 0.4  -22.9 ± 0.4
CB[C@@H](NC=O)[C@@H](C)CC>>CB[C@@H](N)[C@@H](C)CC.[C-]#[O+]  84.4 ± 0.7  15.6 ± 0.7
CSC(C)(F)C(=O)F>>CSC(C)(F)F.[C-]#[O+]  90.2 ± 0.6  7.7 ± 0.6
C[C@@]1(C(=O)F)C[C@@H]1O>>C[C@@]1(F)C[C@@H]1O.[C-]#[O+]  96.5 ± 0.6  24.0 ± 0.6
CC1=C(N)ON(C)C1=C=O>>CN=C=C(C)C(N)=O.[C-]#[O+]  8.3 ± 0.7  -55.2 ± 0.7
CC1=NC1=O>>C=C=N.[C-]#[O+]  80.3 ± 0.4  -5.8 ± 0.4